Easiest calculated reactions found for FCc1ccccn1, by partner (gas phase, electronic energies; relative to separate molecules; ±0.8 kcal/mol)

| partner | products | barrier (kcal/mol) | reaction energy (kcal/mol) |
|---|---|---|---|
| borane | BC1C=NC(CF)=CC1 | 8.8 | 0.6 |
| nitric acid | O=[N+]([O-])OC1(CF)C=CC=CN1 | 12.6 | 10.8 |
| hydrogen chloride | FCC1=CC=CC(Cl)N1 | 13.7 | 7.5 |
| methylborane | CBC1C=NC(CF)=CC1 | 14.2 | -0.8 |
| phosphaethene | FCC1=N[C@@H]2C=C[C@H]1PC2 | 14.5 | -14.6 |
| 1,3-butadiene | C=C[C@@H]1C[C@@H]2C=C[C@H]1N=C2CF | 30.1 | -2.7 |
| cyclopentadiene | FCC1=C[C@@H]2[C@H](C=N1)[C@H]1C=C[C@@H]2C1 | 31.0 | 3.1 |
| hydrogen fluoride | FCC1=CC=CC(F)N1 | 34.6 | 9.8 |
| furan | FCC1=N[C@@H]2C=C[C@H]1[C@H]1C=CO[C@H]12 | 35.4 | 8.4 |
| isoprene | CC1=CC[C@@H]2C=NC(CF)=C[C@@H]2C1 | 36.2 | -11.0 |